Computed reactant, transition state and product (electronic energies, gas phase; from a machine-learned potential, ±0.7 kcal/mol)

BC1(C)B(C)C2=CCC=C1N2 → BC(C)=C=CCC1B(C)C1=N

Reactant (Å):
B -1.4 0.8 1.3
C -0.9 0.7 -0.2
C -1.2 1.9 -1.1
B 0.8 0.6 0.2
C 1.5 1.5 1.2
C 1.2 -0.6 -0.8
C 1.4 -1.7 -0.0
C 0.3 -2.7 -0.3
C -1.0 -1.9 -0.2
C -0.9 -0.7 -0.8
N 0.2 -0.7 -1.8
H -1.4 -0.1 2.0
H -1.6 1.9 1.7
H -0.6 1.9 -2.0
H -2.2 1.8 -1.4
H -1.0 2.8 -0.5
H 1.5 2.5 0.9
H 2.6 1.2 1.3
H 1.1 1.4 2.2
H 2.0 -1.7 0.9
H 0.4 -3.1 -1.3
H 0.3 -3.6 0.4
H -1.6 -2.0 0.7
H 0.2 0.1 -2.3

Transition state (Å), 38.3 kcal/mol above it:
B -1.2 0.7 1.3
C -1.1 0.7 -0.2
C -1.2 1.9 -1.1
B 0.7 0.4 0.3
C 1.6 1.3 1.2
C 1.2 -0.5 -0.9
C 1.2 -1.4 0.1
C 0.2 -2.6 -0.1
C -1.2 -1.9 -0.3
C -1.2 -0.6 -0.7
N 0.5 -0.8 -2.1
H -1.2 -0.3 2.0
H -1.2 1.8 1.9
H -0.6 1.9 -1.9
H -2.2 2.0 -1.4
H -1.0 2.8 -0.5
H 1.5 2.4 0.9
H 2.6 1.1 1.1
H 1.3 1.3 2.3
H 1.9 -1.4 0.9
H 0.4 -3.1 -1.0
H 0.2 -3.3 0.7
H -2.0 -2.3 0.3
H 0.3 0.1 -2.5

Product (Å), at 6.9 kcal/mol:
B -1.3 1.2 1.6
C -1.2 0.7 0.2
C -1.4 1.6 -1.0
B 0.7 0.1 0.3
C 1.3 1.1 1.3
C 1.2 -0.3 -1.1
C 1.2 -1.4 -0.1
C 0.2 -2.5 -0.2
C -1.2 -1.9 -0.2
C -1.2 -0.7 -0.0
N 1.4 -0.4 -2.4
H -1.4 0.4 2.5
H -1.4 2.4 1.8
H -1.2 1.1 -2.0
H -2.4 2.0 -1.0
H -0.6 2.4 -1.0
H 1.2 2.2 1.1
H 2.4 1.0 1.3
H 1.0 1.0 2.4
H 2.2 -1.6 0.4
H 0.4 -3.1 -1.2
H 0.3 -3.3 0.6
H -2.0 -2.5 -0.3
H 1.3 0.6 -2.8

Changing bonds at start, saddle and product (Å; atoms numbered as listed): C2–B4 1.73, 1.89, 2.04; C10–N11 1.45, 2.18, 3.60; B4–C7 2.38, 1.87, 1.62


CCC(C)(COC)SC → C=C(CC)COC.CS (loss of methanethiol)

Reactant (Å):
C -1.9 -0.7 -1.0
C -1.0 -0.9 0.3
C 0.4 -0.3 0.1
C 1.1 -0.4 1.5
C 0.4 1.2 -0.3
O -0.5 1.9 0.6
C -0.5 3.3 0.2
S 1.3 -1.1 -1.2
C 1.5 -2.8 -0.6
H -2.1 0.4 -1.1
H -1.4 -1.1 -1.9
H -2.9 -1.2 -0.8
H -1.0 -1.9 0.5
H -1.5 -0.4 1.1
H 2.1 -0.1 1.4
H 1.1 -1.4 1.9
H 0.6 0.2 2.2
H -0.0 1.3 -1.3
H 1.4 1.6 -0.3
H 0.5 3.7 0.2
H -1.0 3.4 -0.8
H -1.2 3.8 0.9
H 0.5 -3.3 -0.4
H 2.1 -3.3 -1.3
H 2.1 -2.8 0.4

Transition state (Å), 69.7 kcal/mol above it:
C -1.7 -1.0 -0.8
C -1.0 -1.0 0.5
C 0.2 -0.0 0.6
C 1.3 -0.3 1.4
C 0.1 1.3 -0.0
O -0.7 2.1 0.8
C -0.9 3.4 0.3
S 1.9 -1.0 -1.4
C 1.5 -2.7 -1.0
H -2.2 -0.0 -1.0
H -1.1 -1.2 -1.6
H -2.5 -1.7 -0.7
H -0.6 -2.0 0.8
H -1.6 -0.6 1.3
H 2.0 -0.6 0.4
H 1.3 -1.1 2.1
H 1.9 0.6 1.8
H -0.4 1.2 -1.0
H 1.1 1.8 -0.2
H 0.1 3.9 0.2
H -1.4 3.4 -0.7
H -1.5 3.9 1.0
H 0.6 -3.0 -1.5
H 2.3 -3.3 -1.2
H 1.3 -2.8 0.1

Product (Å), at 20.9 kcal/mol:
C -1.8 -0.9 -0.3
C -1.1 -0.9 1.0
C 0.2 -0.1 1.0
C 1.4 -0.5 1.5
C 0.1 1.3 0.4
O -0.9 2.0 1.0
C -1.1 3.3 0.4
S 1.8 -0.9 -2.4
C 1.5 -2.6 -1.7
H -2.1 0.1 -0.6
H -1.1 -1.3 -1.1
H -2.6 -1.6 -0.3
H -0.8 -1.9 1.4
H -1.7 -0.4 1.7
H 2.3 -0.4 -1.3
H 1.4 -1.5 1.9
H 2.3 0.1 1.5
H -0.0 1.2 -0.7
H 1.1 1.9 0.6
H -0.2 3.9 0.6
H -1.3 3.2 -0.6
H -1.9 3.8 0.9
H 0.9 -3.1 -2.4
H 2.5 -3.1 -1.5
H 1.0 -2.5 -0.7

Bond lengths, start to saddle to product (Å; atoms in order): C3–S8 1.83, 2.78, 3.88; C4–H15 1.09, 1.28, 2.99; S8–H15 2.89, 1.82, 1.34


N/N=C(/O)N(N)/C=C\F → N/N=C/CF.NN=C=O

Reactant (Å):
N 1.6 -0.2 -1.8
N 0.4 0.3 -1.9
C -0.3 0.4 -0.9
O -1.5 1.0 -0.9
N 0.2 0.1 0.4
N 1.3 1.0 0.8
C -0.6 -0.2 1.5
C -1.6 -1.1 1.4
F -1.9 -1.7 0.2
H 1.9 -0.6 -2.7
H 1.6 -1.1 -1.2
H -2.0 0.9 -0.1
H 2.1 0.7 0.2
H 1.1 1.9 0.6
H -0.3 0.2 2.4
H -2.2 -1.4 2.2

Transition state (Å), 32.7 kcal/mol above it:
N 1.6 -0.3 -1.7
N 0.3 0.2 -1.9
C -0.4 0.4 -0.9
O -1.6 0.8 -0.8
N 0.3 0.1 0.5
N 1.4 0.9 0.8
C -0.5 -0.1 1.5
C -1.8 -0.7 1.2
F -1.8 -1.7 0.3
H 2.1 -0.3 -2.6
H 1.5 -1.3 -1.4
H -2.0 0.3 0.3
H 2.1 0.7 0.0
H 1.1 1.9 0.6
H -0.2 0.3 2.4
H -2.4 -0.9 2.0

Product (Å), at -7.3 kcal/mol:
N 1.5 -0.4 -1.9
N 0.3 0.2 -2.4
C -0.6 0.7 -1.8
O -1.6 1.3 -1.4
N 0.6 -0.0 0.8
N 1.7 0.8 1.1
C -0.5 0.1 1.5
C -1.7 -0.8 1.2
F -1.4 -1.6 0.1
H 1.8 -1.0 -2.7
H 1.3 -0.9 -1.1
H -2.5 -0.1 0.9
H 2.2 0.9 0.3
H 1.4 1.7 1.5
H -0.6 0.8 2.3
H -2.0 -1.3 2.0

Changing bonds at start, saddle and product (Å; atoms numbered as listed): C3–N5 1.41, 1.52, 2.95; O4–H12 0.96, 1.32, 2.81; C8–H12 2.47, 1.33, 1.09